Computed reactions, easiest found (gas phase, no zero-point energy; products apart; ±0.6 kcal/mol)

Reactions of C/N=C(/S)C(S)=C=NO
  C=N/C(S)=C(S)\C=N\O   barrier 20 kcal/mol, ΔE = -21 kcal/mol  ([1,5] hydrogen shift)
  CNC(=S)C(S)=C=NO   barrier 25 kcal/mol, ΔE = -16 kcal/mol  ([1,3] hydrogen shift)
  C/N=C(/S)C(=S)/C=N/O   barrier 45 kcal/mol, ΔE = -19 kcal/mol  ([1,3] hydrogen shift)

Reactions of C=C=CSCNCC
  C=CC=S.C=NCC   barrier 36 kcal/mol, ΔE = 4 kcal/mol
  C=C=CS.C=NCC   barrier 40 kcal/mol, ΔE = 21 kcal/mol